Computed reactions, easiest found (gas phase, electronic energies; products apart; closed-shell steps only)

C=CC(C)CSN
  C[C@@H]1CSN[C@H]1C   activation energy 233 ± 2 kJ/mol   ΔE -65 ± 2 kJ/mol
  C[C@@H]1CSN[C@@H]1C   activation energy 243 ± 2 kJ/mol   ΔE -61 ± 2 kJ/mol
  C=CC(C)C=S.N   activation energy 245 ± 2 kJ/mol   ΔE 39 ± 2 kJ/mol  (loss of ammonia)
  C=CC(=C)C.NS   activation energy 245 ± 2 kJ/mol   ΔE 82 ± 2 kJ/mol
  CC1CCNSC1   activation energy 262 ± 2 kJ/mol   ΔE -69 ± 2 kJ/mol
  C[C@@H]1C[C@H]1CSN   activation energy 352 ± 9 kJ/mol   ΔE 20 ± 2 kJ/mol
  C=CCC(C)SN   activation energy 381 ± 9 kJ/mol   ΔE -3 ± 2 kJ/mol